Isomers, calculated energies in kcal/mol (gas phase, no zero-point energy; best shapes found; from a machine-learned potential, ±0.4 kcal/mol)

| isomer | energy |
|---|---|
| C=C(F)/C=C/F | 0.0 |
| C=C/C(F)=C\F | 5.0 |
| FC1=CC(F)C1 | 7.8 |
| C=C1[C@@H](F)[C@@H]1F | 30.0 |
| F[C@H]1[C@H]2C[C@@]12F | 31.5 |

---

| isomer | energy |
|---|---|
| NC1=CPCC1 | 0.0 |
| N=C1CCPC1 | 0.6 |
| NC1C=PCC1 | 6.4 |
| NC12CCP1C2 | 16.1 |
| CCPC=C=N | 24.1 |
| NC1(C=P)CC1 | 34.4 |